Easiest reactions found, calculated (gas phase, electronic energies; reactants and products apart; machine-learned potential, ±0.7 kcal/mol)

C1=NOC2=C1OC2.C[C@@]12O[C@@H]1C2=S
  CC1=C2SC[C@]3(ON=CC3=O)[C@H]2O1   Ea = 11.1 kcal/mol; ΔE = -109.2 kcal/mol

---

C#CN(N)C(C)(O)CCN
  C=C=NN.CC(=O)CCN   Ea = 33.9 kcal/mol; ΔE = -6.1 kcal/mol
  C=C(O)CCN.C=C=NN   Ea = 48.9 kcal/mol; ΔE = 6.3 kcal/mol
  C#CNN.CC(=O)CCN   Ea = 50.5 kcal/mol; ΔE = 10.4 kcal/mol
  C#CN(N)C(C)(O)C=C.N   Ea = 69.7 kcal/mol; ΔE = 16.1 kcal/mol

---

C=NC[SiH2]N.CC1=CC(O)S1
  C=C1S[C@@H](O)[C@@H]1CNC[SiH2]N   Ea = 29.7 kcal/mol; ΔE = -20.9 kcal/mol